Computed reactant, transition state and product (gas phase, electronic energies; ±0.6 kcal/mol)

C=C1CCC(=O)C(=S)O1 → O=C1CCC(=O)C(=S)C1 ([1,3] shift of a group)

15
reactant, positions in Å
C 0.3 -1.4 1.9
C 0.1 -0.4 1.0
C 1.1 0.2 0.2
C 0.7 0.1 -1.3
C -0.6 0.8 -1.5
O -1.0 1.3 -2.5
C -1.6 0.7 -0.3
S -3.1 1.4 -0.3
O -1.2 0.0 0.8
H -0.6 -1.8 2.4
H 1.3 -1.7 2.1
H 1.2 1.3 0.5
H 2.1 -0.2 0.4
H 1.4 0.6 -2.0
H 0.6 -0.9 -1.6

15
transition state, 54.5 kcal/mol above the reactant
C -0.5 -1.2 1.2
C 0.1 0.1 1.1
C 1.4 0.3 0.4
C 0.9 0.3 -1.1
C -0.5 0.5 -1.2
O -1.0 1.0 -2.3
C -1.5 0.2 -0.1
S -3.1 0.1 -0.0
O -0.6 1.1 1.2
H -1.4 -1.3 1.7
H 0.1 -2.0 0.9
H 1.9 1.2 0.7
H 2.2 -0.5 0.6
H 1.5 1.0 -1.7
H 1.1 -0.7 -1.5

15
product, -13.3 kcal/mol relative to the reactant
C -0.8 -0.7 1.0
C 0.3 0.2 1.4
C 1.1 0.8 0.3
C 1.0 0.0 -1.0
C -0.4 -0.1 -1.5
O -0.7 -0.2 -2.6
C -1.4 -0.3 -0.4
S -3.0 0.1 -0.6
O 0.5 0.4 2.6
H -1.6 -0.8 1.7
H -0.4 -1.7 0.8
H 0.7 1.8 0.2
H 2.2 0.9 0.7
H 1.6 0.5 -1.8
H 1.5 -1.0 -0.9

Bond lengths, start to saddle to product (Å; atoms in order): C7-O9 1.35, 1.92, 3.58; C1-C7 3.56, 2.16, 1.50